Lowest calculated barriers found (gas phase, no zero-point energy; relative to separate molecules; products in contact; closed-shell steps only; machine-learned potential, ±0.04 eV)

From NC(=S)SCCl.O=C1NN=C1Cl
1. N=C(SCCl)SC1(O)NN=C1Cl; ΔE = 0.13 eV   activation energy 0.52 eV  (addition)
2. NC(S)(SCCl)N1N=C(Cl)C1=O; ΔE = 0.10 eV   activation energy 1.48 eV  (addition)
3. NC(S)(OC1=NN=C1Cl)SCCl; ΔE = 1.35 eV   activation energy 1.76 eV  (addition)
4. OC1(NC(=S)SCCl)NN=C1Cl; ΔE = -0.35 eV   activation energy 2.16 eV  (addition)

* * *

From CC[C@@]1(C)C[SiH2]N[C@@H](C)[C@@H]1O
1. CC[C@@H](C)C[SiH2]N[C@@H](C)C=O; ΔE = 0.48 eV   activation energy 3.77 eV
2. C/C=N/[SiH2]CC(C)(CC)CO; ΔE = 0.63 eV   activation energy 4.60 eV

* * *

From CC(Cl)=C=CN.NC(=S)OC=S
1. C/C(Cl)=C/C=[NH2+].N=C([S-])OC=S; ΔE = -0.45 eV   activation energy 0.39 eV  (hydrogen transfer between molecules)
2. C[C@@](Cl)(C#CN)[C@](N)(S)OC=S; ΔE = 0.06 eV   activation energy 1.97 eV  (addition)